Computed activation energies (gas phase, electronic energies)

Start: C#CC(CO)CBr

| product | barrier (kJ/mol) |
|---|---|
| C=C=CCBr.C=O | 198 ± 2 |
| Br.C#CC(=C)CO | 243 ± 2 |
| C#CC(=C)CBr.O | 288 ± 2 |
| C#CCC(Br)CO | 311 ± 2 |
| OCC1C/C1=C\Br | 313 ± 9 |
| C#CC(Br)CCO | 319 ± 2 |
| C=C1OCC1CBr | 332 ± 2 |
| C#CCCBr.C=O | 400 ± 2 |